Calculated start, saddle point and product (gas phase, electronic energies; machine-learned potential, ±0.6 kcal/mol)

B/C(CNO)=C(\C)O → B/C(C[NH2+]O)=C(\C)[O-] ([1,5] hydrogen shift)

Reactant (Å):
B -0.35 -1.59 -1.43
C -0.25 -0.42 -0.48
C -1.25 -0.28 0.65
N -0.56 -0.03 1.92
O -1.54 -0.03 2.96
C 0.70 0.55 -0.61
C 1.68 0.71 -1.73
O 0.85 1.53 0.29
H 0.38 -1.73 -2.36
H -1.19 -2.42 -1.24
H -1.88 -1.17 0.72
H -1.91 0.58 0.48
H 0.01 -0.84 2.12
H -1.41 0.81 3.40
H 1.52 1.69 -2.18
H 1.57 -0.06 -2.48
H 2.69 0.70 -1.32
H 0.35 1.27 1.09

Transition state (Å), 13.6 kcal/mol above it:
B -0.27 -1.59 -1.51
C -0.31 -0.47 -0.54
C -1.24 -0.49 0.63
N -0.40 -0.37 1.89
O -0.95 0.47 2.88
C 0.51 0.70 -0.53
C 1.42 1.04 -1.67
O 0.51 1.48 0.47
H 0.44 -1.59 -2.47
H -0.97 -2.55 -1.32
H -1.83 -1.40 0.70
H -1.89 0.38 0.68
H -0.24 -1.26 2.35
H -0.81 1.34 2.47
H 1.13 2.02 -2.05
H 1.39 0.32 -2.47
H 2.44 1.14 -1.30
H 0.46 0.10 1.57

Product (Å), at 7.7 kcal/mol:
B 0.09 -1.45 -1.45
C -0.22 -0.39 -0.46
C -1.16 -0.69 0.67
N -0.44 -0.80 2.00
O -0.10 0.43 2.56
C 0.28 0.93 -0.48
C 1.01 1.50 -1.67
O 0.15 1.73 0.50
H 0.79 -1.28 -2.39
H -0.38 -2.55 -1.28
H -1.63 -1.66 0.52
H -1.91 0.07 0.85
H -1.03 -1.27 2.69
H -0.01 1.06 1.69
H 0.52 2.43 -1.94
H 1.02 0.82 -2.51
H 2.03 1.74 -1.37
H 0.41 -1.35 1.85

Changing bonds at start, saddle and product (Å; atoms numbered as listed): O8–H18 0.98, 1.77, 3.37; N4–H18 1.79, 1.04, 1.02